Computed reactions and their energies (gas phase, no zero-point energy; reactants and products apart; closed-shell steps only; machine-learned potential, ±0.7 kcal/mol)

# CC#C/C(=N\C)SC(C)=N
- CC#CC(=S)NC.CC#N: reaction energy -5 kcal/mol
- C[N-]C1=C=C(C)[NH+]=C(C)S1: reaction energy 18 kcal/mol
- C=NC(=C=CC)SC(C)=N: reaction energy 7 kcal/mol


# C/C=C\OC=N.CC(N)SCP
- C/C=C\O.CC(NC=N)SCP: reaction energy -4 kcal/mol
- C/C=C\O[C@@H](N)PCS[C@@H](C)N: reaction energy -14 kcal/mol


# CC(CN(C)C)NC=S
- C=CCN(C)C.N=CS: reaction energy 36 kcal/mol
- C=C(C)NC=S.CNC: reaction energy 19 kcal/mol
- CCCN(C)C.N=C=S: reaction energy 14 kcal/mol
- C[C@@H]1CN(C)C[C@@H]([S-])[NH2+]1: reaction energy 16 kcal/mol


# C=C(Cl)C(C)(C#CC)CS
- C=C(Cl)C(C)=C=CC.C=S: reaction energy 25 kcal/mol
- C=C=C1[C@](C)(CS)[C@]1(C)Cl: reaction energy 15 kcal/mol
- C=C(Cl)C1(C)C=C(C)SC1: reaction energy -33 kcal/mol
- C#CC(C)(C#CC)CS.Cl: reaction energy 32 kcal/mol
- C=C(Cl)C(C)C#CC.C=S: reaction energy 27 kcal/mol


# C#COC(=C)CCO
- C#COC(=C)C.C=O: reaction energy 19 kcal/mol
- C=C=CCO.C=C=O: reaction energy -2 kcal/mol
- C=C1CCOC[C]O1: reaction energy 20 kcal/mol
- C#COC(=C)C=C.O: reaction energy 11 kcal/mol
- C=C1C=C(CCO)O1: reaction energy -19 kcal/mol


# C/C(N)=N/C(=C=O)CN=O
- CC(=N)/N=C(\C=O)CN=O: reaction energy 2 kcal/mol
- CC1=NC(CN=O)C(=O)N1: reaction energy -36 kcal/mol
- CC(=N)N1C(=O)C1CN=O: reaction energy 14 kcal/mol
- CC1(N)N=C(CN=O)C1=O: reaction energy 6 kcal/mol


# CCC(C)(OC)/C(Br)=C/N=N
- C=O.CC/C(C)=C(\Br)CN=N: reaction energy 12 kcal/mol
- C=C(Br)C(C)(CC)OC.N#N: reaction energy -52 kcal/mol
- C=C(CC)OC.N=N/C=C\Br: reaction energy 22 kcal/mol


# [SiH3]CC1(Br)C=CNCO1
- N=C/C=C(/C[SiH3])OCBr: reaction energy 20 kcal/mol
- C=O.N=C/C=C(/Br)C[SiH3]: reaction energy 32 kcal/mol


# C=C(C)C(C)CC(O)(Cl)Cl
- C=C(C)C(C)CC(=O)Cl.Cl: reaction energy -2 kcal/mol
- C=C(C)C(C)/C=C(\O)Cl.Cl: reaction energy 16 kcal/mol
- C[C@@H]1CC(Cl)(Cl)OC[C@@H]1C: reaction energy -12 kcal/mol
- C=C(C)C(C)C=C(Cl)Cl.O: reaction energy 17 kcal/mol


# CN1OC1(C)C(Cl)=C=S
- CN1C(=S)[C@@]2(Cl)O[C@@]12C: reaction energy -32 kcal/mol
- C=NO/C(C)=C(/Cl)C=S: reaction energy -18 kcal/mol
- Cc1on(C)c(=S)c1Cl: reaction energy -48 kcal/mol
- C[N+]#S#C/C(Cl)=C(/C)[O-]: reaction energy -14 kcal/mol
- C/N=C(/C)OSC#CCl: reaction energy -11 kcal/mol
- C=NC(C)(O)C(Cl)=C=S: reaction energy -40 kcal/mol
- CC(=O)N(C)SC#CCl: reaction energy -35 kcal/mol


# C/C=C/O/C=C/CN
- C#CCN.CCC=O: reaction energy 20 kcal/mol
- C#CC.NCCC=O: reaction energy 17 kcal/mol
- C/C=C/O/C=[C-]/C[NH3+]: reaction energy 65 kcal/mol
- C/C=C/OCC1CN1: reaction energy 11 kcal/mol


# NCCC(O)=C1C=CC(=[NH2+])C=C1
- N=C1C=CC(C(=O)CC[NH3+])C=C1: reaction energy 40 kcal/mol